Lowest calculated barriers found (gas phase, no zero-point energy; products apart)

{"reactant": "ONC1CCO1", "reactions_kj_mol": [{"product": "C=CNO.C=O", "reaction_energy": 62, "barrier": 160, "error": 2, "type": "retro-[2+2] cycloaddition"}, {"product": "OCC/C=N/O", "reaction_energy": -75, "barrier": 198, "error": 2}, {"product": "OCC/C=N\\O", "reaction_energy": -75, "barrier": 227, "error": 2}, {"product": "OC1CCON1", "reaction_energy": -76, "barrier": 267, "error": 2}, {"product": "N=C1CCO1.O", "reaction_energy": -152, "barrier": 269, "error": 2, "type": "loss of water"}, {"product": "OC1NCCO1", "reaction_energy": -218, "barrier": 280, "error": 9}, {"product": "C1=COC1.NO", "reaction_energy": 135, "barrier": 305, "error": 2}, {"product": "C1COC1.N=O", "reaction_energy": 157, "barrier": 468, "error": 9}]}